Isomers, calculated energies in kcal/mol (electronic energies, gas phase; best shapes found; ±0.6 kcal/mol)

| isomer | energy |
|---|---|
| CC[C@@H](F)[C@@]12SCC[C@]1(C)S2 | 0.0 |
| CC[C@@H](F)[C@@]1(S)SCC=C1C | 4.2 |
| CCC(F)C(=S)/C(C)=C\CS | 21.6 |
| C=C[C@](C)(S)C(=S)[C@H](F)CC | 27.9 |

| isomer | energy |
|---|---|
| CC(=O)C/N=N/N=C\F | 0.0 |
| OC/C=C/N=N/N=C\F | 13.7 |
| OC\C=C/N=N/N=C\F | 14.0 |
| F/C=N\N/N=C/C1CO1 | 26.5 |
| F/C=N\N=N\CC1CO1 | 27.7 |
| F/C=N\N/N=C\C1CO1 | 30.6 |

| isomer | energy |
|---|---|
| C[C@H](C#N)C[C@H](C)[Si@@H](C)F | 0.0 |
| C[C@H]1C[C@@](C)(F)C=N[Si@@H]1C | 33.8 |
| C[SiH2][C@@H](C)C[C@@](C)(F)C#N | 55.6 |

| isomer | energy |
|---|---|
| C[C@@H]1C[SiH2]C[Si@@H]1C | 0.0 |
| CCC[SiH2]/C=[SiH]/C | 37.4 |
| C=[SiH]C[SiH2]CCC | 42.8 |
| C=[Si](C)C(C)C[SiH3] | 47.5 |